Computed reactions and their energies (electronic energies, gas phase; products apart; closed-shell steps only; ±4 kJ/mol)

reaction, reaction energy (kJ/mol)
C=CCCC(=O)OC(=O)Cc1ccco1 -> C=CCCC(=O)O/C(O)=C\c1ccco1 | 54
CP(C)CC(=O)OC(=O)CCO -> C=C(O)OC(=O)CP(C)C.C=O | 157
CP(C)CC(=O)OC(=O)CCO -> C=C(O)OC(=O)CCO.C=PC | 209
CP(C)CC(=O)OC(=O)CCO -> C=O.CC(=O)OC(=O)CP(C)C | 80